Calculated reactions, lowest barriers found (gas phase, no zero-point energy; reactants and products apart; from a machine-learned potential)

From COC(O)(O)SC

| product | barrier (kcal/mol) | reaction energy (kcal/mol) |
|---|---|---|
| COC(=O)O.CS | 33.4 ± 0.5 | -8.4 ± 0.5 |
| CO.CSC(=O)O | 39.8 ± 0.5 | -4.2 ± 0.5 |
| COC(=O)SC.O | 40.7 ± 0.5 | -8.7 ± 0.5 |
| COC(C)(O)SO | 74.2 ± 0.5 | 14.8 ± 0.5 |
| COC.OC(O)=S | 77.8 ± 0.5 | 11.7 ± 0.5 |

From N=C=C1C=NC1

| product | barrier (kcal/mol) | reaction energy (kcal/mol) |
|---|---|---|
| C=NC=C=C=N | 35.4 ± 0.4 | 6.7 ± 0.4 |
| C1=NCC12C=N2 | 63.1 ± 0.4 | 16.4 ± 0.4 |
| [C-]#[N+]CC=C=N | 74.4 ± 0.4 | -7.7 ± 0.4 |
| N=C1[C@H]2C=N[C@@H]12 | 80.7 ± 0.4 | 22.0 ± 0.5 |
| N=CC1=CN=C1 | 82.6 ± 0.4 | 26.2 ± 0.4 |

From CC(N)(Br)OC(O)O

| product | barrier (kcal/mol) | reaction energy (kcal/mol) |
|---|---|---|
| Br.CC(N)=O.O=CO | 1.6 ± 0.6 | -2.5 ± 0.6 |
| CC(N)(O)Br.O=CO | 37.4 ± 0.6 | -0.5 ± 0.6 |
| CC(=N)Br.O.O=CO | 44.8 ± 0.6 | 11.9 ± 0.6 |
| CC(N)(Br)OC=O.O | 47.4 ± 0.6 | 2.2 ± 0.6 |
| CC(=N)Br.OC(O)O | 52.4 ± 0.6 | 13.3 ± 0.6 |
| C=C(N)Br.OC(O)O | 55.2 ± 0.6 | 23.2 ± 0.6 |

From C=C(Cl)C(C)=O.CC(F)=C=C=O

| product | barrier (kcal/mol) | reaction energy (kcal/mol) |
|---|---|---|
| CC1=C(Cl)C/C(=C(\C)F)C(=O)O1 | 15.0 ± 0.8 | -49.6 ± 0.8 |
| CC1=C(Cl)CC(C)(F)C(=C=O)O1 | 24.7 ± 0.8 | -25.9 ± 0.8 |
| CC(F)=C=C1OCC(Cl)=C(C)O1 | 37.6 ± 0.8 | -0.3 ± 0.8 |
| CC(=O)[C@@]1(Cl)C[C@@](C)(F)C#CO1 | 43.0 ± 0.9 | 32.6 ± 0.9 |
| CC(=O)[C@@]1(Cl)COC#C[C@@]1(C)F | 53.8 ± 0.8 | 34.8 ± 0.9 |